Isomers, calculated energies in kcal/mol (electronic energies, gas phase; best shapes found; ±0.6 kcal/mol)

CC(=N)C[SiH](C)C#N  0.0
C/C(N)=C/[SiH](C)C#N  0.2
C=C([NH3+])[CH-][SiH](C)C#N  51.7